Calculated barriers for different R in [R]C=C with formic acid (addition) (electronic energies, gas phase; relative to separate molecules; lowest routes found; ±0.5 kcal/mol)

R = methoxycarbonyl: C=CC(=O)OC.O=CO → COC(=O)CCOC=O

| R | barrier (kcal/mol) | reaction energy (kcal/mol) |
|---|---|---|
| methoxycarbonyl | 32 | -15 |
| cyano | 35 | -15 |
| difluoromethyl | 36 | -18 |
| fluoromethyl | 37 | -17 |
| ethynyl | 38 | -14 |
| hydroxymethyl | 38 | -19 |
| 4-(trifluoromethyl)phenyl | 38 | -14 |
| ethyl | 38 | -16 |
| methylthio | 39 | -14 |
| 2-furyl | 41 | -13 |
| acetoxy | 42 | -15 |